Calculated relative energies of isomers, kcal/mol (electronic energies, gas phase; best shapes found; ±0.7 kcal/mol)

CC#C[C@@H]1C=CN[C@@H](Cl)O1 < CC#CC(O)/C=C\N=C\Cl < C=C=C1[C@H]2O[C@H](Cl)NC[C@@H]12
0, 13, 28

---

C=CC1(Br)CCC=C1C < C[C@@H]1[C@]2(Br)CC=C[C@]12C < C[C@@]12[C@H]3CC[C@]1(Br)[C@@H]2C3
0, 8, 16

---

CC1(SN)CC(=O)OC1=O < C[C@@]12C[C@@](O)(NS1)OC2=O < CC1(SN)C=C(O)OC1=O
0, 11, 22

---

CCC(=S)CBr < CC/C(S)=C/Br < CC[C@@H]1S[C@@H]1Br
0, 2, 3